Easiest reactions found, calculated (electronic energies, gas phase; reactants and products apart; closed-shell steps only; from a machine-learned potential)

product, barrier, reaction energy (kcal/mol)

# FCBr.[SiH4]
CF.[SiH3]Br	61 ± 1	-34 ± 1
CBr.F[SiH3]	70 ± 1	-53 ± 1
FC([SiH3])Br.[H][H]	78 ± 1	9 ± 1
F.[SiH3]CBr	89 ± 2	-21 ± 1

* * *

# C[Si](C)(C)CF.[SiH4]
C[Si](C)(C)C.F[SiH3]	58 ± 1	-58 ± 1
C[Si](C)(CF)C[SiH3].[H][H]	78 ± 1	3 ± 1
C[Si](C)(C)C(F)[SiH3].[H][H]	80 ± 1	7 ± 1